Isomers, calculated energies in kcal/mol (gas phase, no zero-point energy; best shapes found; ±0.7 kcal/mol)

isomer,energy
CCN(C=O)SC,0.0
CCNSCC=O,15.7
CCN1SCC1O,22.1

---

isomer,energy
CNC1=C(Cl)CC(OC)=C1C,0.0
CNC1=C(C)C(OC)C=C1Cl,5.3
CNC1=C(Cl)C(OC)C=C1C,5.7

---

isomer,energy
O=C1OCCC(Cl)/C1=C/S,0.0
OC1=C(C=S)C(Cl)CCO1,1.8
C=CC(Cl)/C(=C/S)C(=O)O,10.0
O=CCC(Cl)/C(C=O)=C/S,21.1
O=C=C(CS)C(Cl)CC=O,27.4

---

isomer,energy
CC[SiH]1NC1(C)C,0.0
C=C[SiH2]C(C)(C)N,5.2
C=[Si](C)C(C)(C)N,12.2
CC(C)(N)[SiH]1CC1,13.4